Easiest reactions found, calculated (electronic energies, gas phase; relative to separate molecules; closed-shell steps only; ±0.9 kcal/mol)

reaction, barrier, reaction energy (kcal/mol)
O=S1(=O)CCC=C1c1ccncc1>>O=S1(O)=CCC=C1c1ccncc1,64.9,+43.9
O=S1(=O)CCC=C1c1ccncc1>>C/C=C\C(c1ccncc1)=S(=O)=O,90.2,+32.1
CC(=O)CS(=O)(=O)Cl.Cl>>CC(O)(Cl)CS(=O)(=O)Cl,27.3,-7.4